Easiest reactions found, calculated (gas phase, electronic energies; reactants and products apart; closed-shell steps only; machine-learned potential)

**CC1=NOC1=O.CN1CSN1**

| product | barrier (kcal/mol) | reaction energy (kcal/mol) | kind |
|---|---|---|---|
| CC1=NOC1(O)N1SCN1C | 33.8 ± 0.8 | -9.2 ± 0.8 | addition |

**C/C(OCO)=C(/O)CS**

| product | barrier (kcal/mol) | reaction energy (kcal/mol) | kind |
|---|---|---|---|
| C=O.CC(=O)C(O)CS | 39.3 ± 0.6 | 5.0 ± 0.6 | loss of formaldehyde |
| C/C(O)=C(/O)CS.C=O | 48.8 ± 0.6 | 12.0 ± 0.6 | loss of formaldehyde |
| C[C@@H](OCO)[C@@]1(O)CS1 | 53.7 ± 0.6 | -2.0 ± 0.6 |  |
| C=C(O)C(C)(S)OCO | 54.3 ± 2.1 | 2.5 ± 0.6 | [1,3] shift of a group |
| C=C(O)C(=C)OCO.S | 56.3 ± 0.6 | 19.4 ± 0.6 | loss of hydrogen sulfide |

**C=N[C@@H]1S[C@H](F)P1C**

| product | barrier (kcal/mol) | reaction energy (kcal/mol) | kind |
|---|---|---|---|
| C=PC(F)S/C=N/C | 59.9 ± 0.6 | 10.6 ± 0.6 |  |

**C=COC1=CNC1=O**

| product | barrier (kcal/mol) | reaction energy (kcal/mol) | kind |
|---|---|---|---|
| C=COC(=C=O)C=N | 15.9 ± 0.6 | 0.1 ± 0.6 | ring opening |
| C#COC=C.N=C=O | 59.7 ± 0.6 | 13.7 ± 0.6 | retro-[2+2] cycloaddition |
| C=COC12CN1C2=O | 69.3 ± 0.6 | 13.8 ± 0.6 |  |
| C[C@@H]1O[C@]12C=NC2=O | 72.8 ± 0.6 | -3.9 ± 0.6 |  |
| C=COC1=CN=C1O | 76.0 ± 0.6 | 31.9 ± 0.6 | [1,3] hydrogen shift |

**C=C(CCl)C1(C)CN1**

| product | barrier (kcal/mol) | reaction energy (kcal/mol) | kind |
|---|---|---|---|
| C=[NH+][C-](C)C(=C)CCl | 46.2 ± 2.1 | 14.3 ± 0.6 | ring opening |
| C/C(C=N)=C(/C)CCl | 62.6 ± 2.1 | -17.0 ± 0.6 |  |
| C=C(CN)C(=C)CCl | 66.1 ± 0.6 | -8.5 ± 0.6 |  |
| C=CCCl.CC1=NC1 | 107.1 ± 0.7 | 30.4 ± 0.6 |  |

**CC1=N[C@@H](S)[SiH2][C@H]1S**

| product | barrier (kcal/mol) | reaction energy (kcal/mol) | kind |
|---|---|---|---|
| CC1=[NH+][C@@H]([S-])[SiH2][C@H]1S | 31.6 ± 0.6 | 15.6 ± 0.6 | [1,3] hydrogen shift |
| C=C1N=C[SiH2]C1S.S | 62.4 ± 0.6 | 24.5 ± 0.6 | loss of hydrogen sulfide |
| C[C@@H]1N=CS[SiH2][C@H]1S | 69.8 ± 2.1 | -17.5 ± 0.6 |  |